Reactions found by calculation (gas phase, electronic energies; reactants and products apart; machine-learned potential, ±0.02 eV)

O=C(O)C1=C[C:1](=S)[N:2]1OO → O=C(O)/C(C=[C:1]=S)=[N:2]\OO (ring opening): broken C1-N2; barrier 0.64 eV; energy change -0.39 eV

CC(=O)N[C:1]#[N:2].[PH3:3] → CC(=O)N[C:1](=[NH:2])[PH2:3] (addition): broken P3-H4; formed C1-P3, N2-H4; barrier 2.25 eV; energy change -0.65 eV

C[C:1](NC#N)=[O:2].[PH3:3] → C[C:1](NC#N)([OH:2])[PH2:3] (addition): broken P3-H4; formed C1-P3, O2-H4; barrier 2.38 eV; energy change +0.05 eV

C[C:1](NC#N)=[O:2].[PH3:3] → C[CH:1](NC#N)[O:2][PH2:3] (addition): broken P3-H4; formed C1-H4, O2-P3; barrier 3.09 eV; energy change -0.24 eV

C[C:2](=O)[O:1]C#N.[CH:3]#[N:4] → C[C:2](=O)/[N:4]=[CH:3]\[O:1]C#N (two become one): broken O1-C2; formed O1-C3, C2-N4; barrier 1.67 eV; energy change -0.02 eV

O=[C:3]([O:2]C#[N:1])[CH3:4].[CH:5]#[N:6] → C(=[N:1][CH:5]=[NH:6])=[O:2].O=[C:3]=[CH2:4] (exchange): broken O2-C3, C4-H7; formed N1-C5, H7-N6; barrier 1.85 eV; energy change +0.02 eV

N#COC([CH3:1])=[O:2].[CH:3]#[N:4] → N#COC(=[CH2:1])[O:2][CH:3]=[NH:4] (addition): broken C1-H5; formed O2-C3, H5-N4; barrier 1.92 eV; energy change +0.78 eV

C[C:1](OC#N)=[O:2].[CH:3]#[N:4] → C[C:1](OC#N)([OH:2])[N+:4]#[C-:3] (addition): broken C3-H5; formed C1-N4, O2-H5; barrier 2.71 eV; energy change +0.62 eV